Computed reactant, transition state and product (gas phase, electronic energies; machine-learned potential, ±0.9 kcal/mol)

C/N=C(/Cc1ccc(F)cc1)OC → C.C=NC(=O)Cc1ccc(F)cc1 (loss of methane)

Reactant (Å):
C -0.789 -0.042 0.708
C -0.515 -1.311 -0.063
O -1.216 -2.429 0.292
C -2.005 -2.425 1.473
N 0.299 -1.346 -1.026
C 0.468 -2.618 -1.712
C 0.055 1.124 0.279
C -0.116 1.709 -0.975
C 0.654 2.793 -1.370
C 1.601 3.286 -0.490
F 2.350 4.338 -0.867
C 1.802 2.737 0.760
C 1.017 1.649 1.135
H -0.635 -0.225 1.772
H -1.849 0.202 0.592
H -2.785 -1.667 1.440
H -1.389 -2.279 2.361
H -2.464 -3.407 1.520
H 0.696 -3.428 -1.017
H 1.278 -2.523 -2.428
H -0.441 -2.896 -2.248
H -0.847 1.300 -1.660
H 0.534 3.252 -2.340
H 2.551 3.152 1.417
H 1.163 1.206 2.112

Transition state (Å), 67.7 kcal/mol above it:
C -1.219 0.348 0.679
C -0.827 -1.004 0.115
O -1.572 -1.999 0.390
C -0.601 -3.784 1.131
N 0.309 -1.123 -0.546
C 0.538 -2.425 -0.978
C -0.367 1.481 0.187
C -0.531 1.979 -1.104
C 0.270 3.006 -1.585
C 1.238 3.532 -0.749
F 2.017 4.529 -1.206
C 1.429 3.071 0.538
C 0.618 2.038 0.997
H -1.174 0.275 1.767
H -2.267 0.511 0.424
H -1.062 -3.310 1.980
H 0.382 -4.199 1.322
H -1.253 -4.378 0.510
H 0.315 -3.106 -0.050
H 1.559 -2.592 -1.306
H -0.207 -2.821 -1.674
H -1.290 1.552 -1.748
H 0.155 3.397 -2.586
H 2.195 3.513 1.158
H 0.761 1.661 2.001

Product (Å), at -2.7 kcal/mol:
C -1.294 0.410 0.581
C -0.996 -0.922 -0.072
O -1.801 -1.551 -0.715
C -0.028 -4.448 2.311
N 0.312 -1.393 0.175
C 1.094 -1.510 -0.817
C -0.562 1.511 -0.145
C -1.004 1.926 -1.402
C -0.332 2.917 -2.105
C 0.791 3.487 -1.531
F 1.446 4.447 -2.202
C 1.261 3.099 -0.291
C 0.577 2.103 0.397
H -0.980 0.371 1.622
H -2.369 0.561 0.533
H -0.540 -4.213 3.240
H 0.815 -5.099 2.520
H -0.717 -4.951 1.638
H 0.319 -3.529 1.847
H 2.093 -1.899 -0.656
H 0.804 -1.238 -1.832
H -1.883 1.467 -1.836
H -0.666 3.251 -3.077
H 2.142 3.571 0.120
H 0.933 1.785 1.367

Bond lengths, start to saddle to product (Å; atoms in order): O3–C4 1.42, 2.16, 4.55; C6–H19 1.09, 1.17, 3.43; C4–H19 3.81, 1.64, 1.09